Computed barriers and reaction energies (electronic energies, gas phase; reactants and products apart; closed-shell steps only; ±0.7 kcal/mol)

reactant: CCC1C([NH2:4])=[CH:3]1.NC(=O)C[CH:2]=[CH2:1]
product: CC[C@@H]1C(=[NH:4])[C@H:3]1[C@@H:2](CC(N)=O)[CH3:1]
bonds: broken N4-H5; formed C1-H5, C2-C3
reaction energy: -43 kcal/mol
barrier: 30 kcal/mol

reactant: C=CCC([NH2:1])=[O:2].CCC1[CH:3]=[C:4]1N
product: C=CCC(=[NH:1])[O:2][C@@H:3]1[C@H](CC)[C@H:4]1N
bonds: broken N1-H5; formed O2-C3, H5-C4
reaction energy: -21 kcal/mol
barrier: 39 kcal/mol

---

reactant: C=CCN1[C@@H](C)C[S:1][C@@H:2]1[NH2:3]
product: C=CCN(C(C)C[SH:1])[CH:2]=[NH:3]
bonds: broken S1-C2, N3-H4; formed S1-H4
reaction energy: 6 kcal/mol
barrier: 28 kcal/mol

reactant: C[C@H:4]1CS[C@H](N)[N:3]1[CH2:2]C=[CH2:1]
product: C([CH3:1])=[CH2:2].C[C:4]1=[N:3]C(N)SC1
bonds: broken C2-N3, C4-H5; formed C1-H5
reaction energy: 4 kcal/mol
barrier: 47 kcal/mol

reactant: C=CC[N:1]1[C@@H](C)CS[C@@H:2]1[NH2:3]
product: C=CC[NH:1]C(C)CS[CH:2]=[NH:3]
bonds: broken N1-C2, N3-H4; formed N1-H4
reaction energy: 11 kcal/mol
barrier: 58 kcal/mol

reactant: N[C@H]1SC[C@H]([CH3:3])N1C[CH:2]=[CH2:1]
product: N[C@H]1SC[C@H]2N1C[C@@H:2]([CH3:1])[CH2:3]2
bonds: broken C3-H4; formed C1-H4, C2-C3
reaction energy: -19 kcal/mol
barrier: 92 kcal/mol

reactant: C[C@H:3]1CS[C@H](N)N1C[CH:2]=[CH2:1]
product: C[C@@:3]12CS[C@H](N)N1C[CH2:2][CH2:1]2
bonds: broken C3-H4; formed C1-C3, C2-H4
reaction energy: -21 kcal/mol
barrier: 96 kcal/mol

---

reactant: C[C@H]1[NH:1][CH2:2][C@H:3]1F
product: CC([N:1]=[CH2:2])[CH2:3]F
bonds: broken N1-H4, C2-C3; formed C3-H4
reaction energy: -6 kcal/mol
barrier: 67 kcal/mol

reactant: C[C@H]1N[CH2:1][C@H:2]1[F:3]
product: CC1N[CH:1]=[CH:2]1.[FH:3]
bonds: broken C1-H4, C2-F3; formed F3-H4
reaction energy: 17 kcal/mol
barrier: 69 kcal/mol

reactant: F[C@@H]1C[NH:3][C@@H:2]1[CH3:1]
product: FC(C[NH2:3])[CH:2]=[CH2:1]
bonds: broken C1-H4, C2-N3; formed N3-H4
reaction energy: -7 kcal/mol
barrier: 70 kcal/mol

reactant: C[C@H]1N[CH2:1][C@H:2]1[F:3]
product: C[C@H]1N[C@@H:1]([F:3])[CH2:2]1
bonds: broken C1-H4, C2-F3; formed C1-F3, C2-H4
reaction energy: -8 kcal/mol
barrier: 81 kcal/mol